Calculated relative energies of isomers, kcal/mol (gas phase, electronic energies; best shapes found; machine-learned potential)

C/C=N/C1CC(=O)OCO1  0.0
CC1=NC(OCO)CC1=O  0.9 ± 0.7
CC1=NC(C)OCOC1=O  1.1 ± 0.7
C=C1NC(OCO)CC1=O  7.2 ± 0.7
C/C=N/C(C=C=O)OCO  31.9 ± 0.7

CC(C)ONN(C)C(=O)F  0.0
C[C@@H]1C[C@](O)(F)N(C)NO1  2.2 ± 0.7
CNNOC(C)CC(=O)F  9.2 ± 0.7
C=CCC(O)(F)N(C)NO  17.4 ± 0.7

O[C@@H]1CN2CN[C@H]1N2  0.0
O[C@@H]1CN2CN[C@@H]1N2  0.1 ± 0.6
NN1CN=CC(O)C1  3.3 ± 0.6
NN1CN[C@@H]2O[C@@H]2C1  14.9 ± 0.6
[NH3+]N1[CH-]C(O)C=NC1  77.4 ± 0.6

CCSCC(=O)NO  0.0
ONC1(O)CCSC1  2.8 ± 0.6
CCSC/C(O)=N\O  6.6 ± 0.6
CCS/C=C(/O)NO  20.1 ± 0.6

NC1CCN(C(O)(O)Cl)S1  0.0
NC(S)CCN(O)C(=O)Cl  27.4 ± 0.7
NC(CCNO)SC(=O)Cl  29.8 ± 0.7
N[C@@H]1CCN(O)[C@](O)(Cl)S1  30.3 ± 0.7
N/C=C/CN(O)C(O)(S)Cl  50.6 ± 0.7

O=CC1CCCC1=O  0.0
C=CCC(=O)/C=C\O  14.8 ± 0.3
C=CC/C(O)=C/C=O  15.1 ± 0.3

CC1CCC(=O)CC1=S  0.0
C=C1CCC(C)C(=S)O1  13.9 ± 0.6
CC(=O)CCC(C)=C=S  22.3 ± 0.6
C=C=CCC(C)C(=O)S  31.5 ± 0.6
C#CCCC(C)C(=O)S  32.2 ± 0.6
C=C(O)CCC(C)=C=S  33.7 ± 0.6
C#CCCC(C)C(O)=S  34.8 ± 0.6

CCCC(=O)S  0.0
CCCC(O)=S  2.3 ± 0.4
CC/C=C(\O)S  17.6 ± 0.4

O=C(Cl)C(=C=S)C#CS  0.0
O=C(Cl)C(=C=S)C1=CS1  13.3 ± 0.6
O=C(Cl)C1=C(C=S)C1=S  13.6 ± 0.6
O=C=C1C(=S)/C1=C(\S)Cl  20.7 ± 0.7
O=C(Cl)C1=C(S)C1=C=S  26.4 ± 0.6
O=C(Cl)C12C(=S)C1=C2S  39.5 ± 0.6

F[C@H]1C[C@H]2C=CC(S)=C21  0.0
C=C[C@@H]1C[C@H](F)C1=C=S  12.2 ± 0.6
FC1C#CSC/C=C/C1  18.6 ± 0.6
F[C@H]1CC2=CCS[C][C@H]21  33.9 ± 0.6
C=C=CCC(F)C#CS  34.1 ± 0.6